Computed reactions, easiest found (electronic energies, gas phase; ±0.6 kcal/mol)

# CC(C)/N=C(\Br)C#CS

| product | barrier (kcal/mol) | reaction energy (kcal/mol) |
|---|---|---|
| CC(C)/N=C(\Br)C=C=S | 45.3 | -18.2 |
| CC1CN1C(Br)=C=CS | 83.9 | +20.0 |